Calculated reaction energies (gas phase, no zero-point energy; relative to separate molecules; products apart, ions in contact; machine-learned potential, ±0.6 kcal/mol)

reaction, reaction energy (kcal/mol)
CO[N+](=O)[O-].NN -> CO.N=[NH2+].O=N[O-] | 4.6
CO[N+](=O)[O-].NN -> CO.NN[N+](=O)[O-] | -16.9
CO[N+](=O)[O-].NN -> CON=O.N[NH2+][O-] | 20.8
C[C@](N)([SiH3])[C@@H]1C=CCC1 -> C1=CCCC1.CC(=N)[SiH3] | 17.9
C[C@](N)([SiH3])[C@@H]1C=CCC1 -> C[C@]([NH3+])([SiH2-])[C@@H]1C=CCC1 | 42.3
C[C@](N)([SiH3])[C@@H]1C=CCC1 -> C1=CCCC1.CC(N)=[SiH2] | 37.0
C[C@](N)([SiH3])[C@@H]1C=CCC1 -> C[C@@]1([SiH3])N[C@@H]2CCC[C@@H]21 | 5.1
C[C@](N)([SiH3])[C@@H]1C=CCC1 -> C.N=C([SiH3])C1C=CCC1 | 14.6
COO.CO[N+](=O)[O-] -> CO.COO[N+](=O)[O-] | -0.2
COO.CO[N+](=O)[O-] -> COO[N+]([O-])(O)OC | 32.5
COO.CO[N+](=O)[O-] -> C=O.CO[N+]([O-])(O)O | -10.6